Loss of hydrogen fluoride, calculated barrier and reaction energy (gas phase, no zero-point energy; products apart; closed-shell steps only; ±0.6 kcal/mol)

barrier, reaction energy in kcal/mol
CC/C=C(\C)NCF>>C=N/C(C)=C/CC.F  44.2  15.1
C[C@H](CF)[C@H](S)Cl>>C=C(C)C(S)Cl.F  64.5  12.0
CC(F)(C=S)CCl>>C/C(C=S)=C\Cl.F  60.5  7.1
C/C=C(\Cl)C(F)CC>>C/C=C(Cl)/C=C/C.F  63.3  9.7
CC(N)(C#N)C(=N)F>>CC(N)(C#N)C#N.F  54.9  8.0
CCC(C)(F)/C=N/CF>>C=C(/C=N/CF)CC.F  58.1  12.5
C/C(=C/O)C(F)=C=C=O>>CC(=C=C=C=O)C=O.F  28.3  20.5
CC(C)=C(O)NC(F)=S>>CC(C)=C(O)N=C=S.F  45.9  7.2
CCC(C)(F)/C=N/CF>>CCC(C)=C=NCF.F  72.9  23.7
FCC1OCNS1>>C=C1OCNS1.F  70.0  7.4
CC(F)(C=S)CCl>>CC(=C=S)CCl.F  69.5  13.4
CCC(O)/C=C(\C)F>>C=C=CC(O)CC.F  74.7  27.3
CNSCC(F)Cl>>CNS/C=C/Cl.F  65.0  15.5
CCC(C)(F)/C=N/CF>>C/C=C(C)\C=N\CF.F  60.6  11.3
CSC(C)(F)C(C)(C)C(C)=O>>C=C(SC)C(C)(C)C(C)=O.F  47.1  15.1
C[C@H](O)[Si@](N)(F)[SiH3]>>C/C(O)=[Si](\N)[SiH3].F  89.2  79.5